Calculated reactions, lowest barriers found (gas phase, no zero-point energy; from a machine-learned potential)

# C#C[C@@]1(S)O[C@@H]1C

| product | barrier (kcal/mol) | reaction energy (kcal/mol) | kind |
|---|---|---|---|
| C#CC(=S)C(C)O | 36.0 ± 0.5 | -18.0 ± 0.5 |  |

# O=C=C(N=O)C1CS1

| product | barrier (kcal/mol) | reaction energy (kcal/mol) | kind |
|---|---|---|---|
| O=C1ON=C1C1CS1 | 8.4 ± 0.6 | -14.0 ± 0.6 | ring closure (ring of 4) |
| O=C1SCC2ON=C12 | 22.9 ± 0.8 | -8.1 ± 0.6 |  |
| O=C=C([N-]O)C1=[S+]C1 | 43.0 ± 0.6 | 35.7 ± 0.6 | [1,4] hydrogen shift |
| O=C/C(=C\C=S)N=O | 49.2 ± 0.6 | 5.7 ± 2.1 |  |
| O=C=C=CSCN=O | 66.1 ± 0.6 | 21.1 ± 0.6 |  |